Computed reactions, easiest found (gas phase, no zero-point energy; products apart; closed-shell steps only)

**C[C@@]12C=N[C@]1(C)CN[C@]2(C)N**
- CC1=NC[C@@]2(C)N=C[C@@]12C.N: barrier 252 ± 3 kJ/mol; ΔE 39 ± 3 kJ/mol  (loss of ammonia)

**Cl[C@@H]1CC2=CC[C@H]21**
- C=CC1=CC(Cl)C1: barrier 104 ± 2 kJ/mol; ΔE -136 ± 2 kJ/mol  (ring opening)

**ClC1CCOCO1**
- C1=COCOC1.Cl: barrier 199 ± 2 kJ/mol; ΔE 82 ± 2 kJ/mol  (loss of hydrogen chloride)
- O=CCCOCCl: barrier 247 ± 2 kJ/mol; ΔE 32 ± 2 kJ/mol
- COCCC(=O)Cl: barrier 312 ± 2 kJ/mol; ΔE -1 ± 2 kJ/mol
- ClCC1COCO1: barrier 344 ± 2 kJ/mol; ΔE 24 ± 2 kJ/mol
- C=CCl.C=O.C=O: barrier 345 ± 2 kJ/mol; ΔE 222 ± 2 kJ/mol
- C=CC(Cl)OCO: barrier 351 ± 2 kJ/mol; ΔE 56 ± 2 kJ/mol
- OCOC/C=C/Cl: barrier 359 ± 2 kJ/mol; ΔE 67 ± 2 kJ/mol
- C=O.ClC1CCO1: barrier 383 ± 2 kJ/mol; ΔE 161 ± 2 kJ/mol  (loss of formaldehyde)
- CCC(Cl)OC=O: barrier 388 ± 9 kJ/mol; ΔE -51 ± 2 kJ/mol

**NN(O)[C@@H](C=O)[C@H](F)NSCl**
- N.O=C[C@H](N=O)[C@H](F)NSCl: barrier 166 ± 3 kJ/mol; ΔE 29 ± 3 kJ/mol  (loss of ammonia)

**C=C(C)/C(O)=N\C**
- C=C(C)C(=O)NC: barrier 131 ± 2 kJ/mol; ΔE -62 ± 2 kJ/mol  ([1,3] hydrogen shift)

**COC(=S)CP**
- CSC(=O)CP: barrier 218 ± 2 kJ/mol; ΔE -50 ± 2 kJ/mol  ([1,3] shift of a group)
- COC1(S)CP1: barrier 221 ± 2 kJ/mol; ΔE 68 ± 2 kJ/mol
- C=C=S.COP: barrier 286 ± 2 kJ/mol; ΔE 129 ± 2 kJ/mol
- CO.PC=C=S: barrier 319 ± 2 kJ/mol; ΔE 141 ± 2 kJ/mol  (loss of methanol)
- C=O.PCC=S: barrier 348 ± 2 kJ/mol; ΔE 118 ± 2 kJ/mol  (loss of formaldehyde)

**OCN1[C@@H]2O[C@@H]21**
- O=C/C=N/CO: barrier 66 ± 2 kJ/mol; ΔE -290 ± 2 kJ/mol

**C=N/C(N)=C(/CO)C(C)N**
- CC1[NH2+]C[N-]C(N)=C1CO: barrier 83 ± 3 kJ/mol; ΔE 64 ± 3 kJ/mol  (ring closure (ring of 6))
- CC/N=C(N)/C(=C\N)CO: barrier 311 ± 3 kJ/mol; ΔE -90 ± 3 kJ/mol  ([1,5] shift of a group)
- NC1=NCC[C@@H](N)[C@H]1CO: barrier 380 ± 3 kJ/mol; ΔE -126 ± 3 kJ/mol